Loss of methylamine: 7 computed examples (electronic energies, gas phase; products apart; closed-shell steps only; machine-learned potential, ±0.5 kcal/mol)

(barrier, reaction energy; kcal/mol)
CNC1(CF)CCNN1 | CN.FCC1=NNCC1 | 56.5 | 6.1
NCOC(F)CCl | CN.O=C(F)CCl | 58.7 | 4.7
CNNCN=C=S | CN.N=CN=C=S | 60.9 | -6.9
CC(C)[SiH](O)CN | CC(C)[SiH]=O.CN | 69.6 | 41.9
CC(O)([SiH3])CN | CC(=O)[SiH3].CN | 95.0 | 17.9
NC/C(O)=C\Cl | CN.O=C=CCl | 97.5 | 28.9
C/C(N)=C(\O)CN | CC(N)=C=O.CN | 106.2 | 27.1